Calculated reactions (gas phase, no zero-point energy; closed-shell steps only)

reactant: CCC(=O)C/C=N\C
product: C=N[C@@H]1C[C@@]1(O)CC
barrier: 46.5 ± 0.6 kcal/mol

reactant: CCC(=O)C/C=N\C
product: C=CN=C.CCC=O
barrier: 61.9 ± 0.6 kcal/mol

reactant: CCC(=O)C/C=N\C
product: CCC(=O)C[C]NC
barrier: 84.4 ± 0.6 kcal/mol

* * *

reactant: CCSC(=O)C1(C)CP1C
product: C=PC/C(C)=C(\O)SCC
barrier: 36.5 ± 0.7 kcal/mol

reactant: CCSC(=O)C1(C)CP1C
product: CCSC1=C(C)CP(C)O1
barrier: 45.4 ± 0.7 kcal/mol

reactant: CCSC(=O)C1(C)CP1C
product: C=C.CP1CC1(C)C(O)=S
barrier: 56.9 ± 0.7 kcal/mol

reactant: CCSC(=O)C1(C)CP1C
product: C=C(CPC)C(=O)SCC
barrier: 60.1 ± 2.1 kcal/mol

reactant: CCSC(=O)C1(C)CP1C
product: C=PC(C)(C)C(=O)SCC
barrier: 74.8 ± 2.1 kcal/mol

reactant: CCSC(=O)C1(C)CP1C
product: C=C.CP1CC1(C)C(=O)S
barrier: 77.6 ± 0.7 kcal/mol

* * *

reactant: C1=NSCC1
product: C1=C[N-][SH+]C1
barrier: 54.3 ± 0.3 kcal/mol

reactant: C1=NSCC1
product: [C]1CCSN1
barrier: 74.0 ± 0.3 kcal/mol

reactant: C1=NSCC1
product: [C-]#[N+]SCC
barrier: 79.7 ± 0.3 kcal/mol

reactant: C1=NSCC1
product: C/C=C\N=S
barrier: 83.7 ± 0.4 kcal/mol

* * *

reactant: CNC(=O)[SiH2]Cl
product: CN[SiH2]Cl.[C-]#[O+]
barrier: 40.9 ± 0.4 kcal/mol

reactant: CNC(=O)[SiH2]Cl
product: C/N=C(/O)[SiH2]Cl
barrier: 47.1 ± 0.4 kcal/mol

reactant: CNC(=O)[SiH2]Cl
product: CN/C(O)=[SiH]\Cl
barrier: 52.2 ± 0.4 kcal/mol

reactant: CNC(=O)[SiH2]Cl
product: COC(=N)[SiH2]Cl
barrier: 69.6 ± 0.5 kcal/mol

reactant: CNC(=O)[SiH2]Cl
product: CN.O=C=[SiH]Cl
barrier: 71.2 ± 0.4 kcal/mol

reactant: CNC(=O)[SiH2]Cl
product: CN=C=O.[SiH3]Cl
barrier: 81.2 ± 0.4 kcal/mol

* * *

reactant: C/C=C(\S)C(O)S
product: C/C=C(\S)C=S.O
barrier: 40.2 ± 0.5 kcal/mol

reactant: C/C=C(\S)C(O)S
product: C/C=C(\S)C=O.S
barrier: 44.7 ± 0.5 kcal/mol

reactant: C/C=C(\S)C(O)S
product: CCC(=S)C(O)S
barrier: 53.5 ± 0.5 kcal/mol

reactant: C/C=C(\S)C(O)S
product: C=CC(=S)C(O)S.[H][H]
barrier: 58.7 ± 0.5 kcal/mol

reactant: C/C=C(\S)C(O)S
product: C=C/C(S)=C/S.O
barrier: 82.5 ± 0.5 kcal/mol

* * *

reactant: CC1OCCCC1(C)C
product: C=CC(C)(C)CCCO
barrier: 80.0 ± 0.4 kcal/mol

reactant: CC1OCCCC1(C)C
product: CCC(C)(C)CCC=O
barrier: 93.3 ± 2.0 kcal/mol

* * *

reactant: C=CN=C=C(C#N)OC#CC
product: C=CN=C=C=C=NC(C)=C=O
barrier: 32.6 ± 0.8 kcal/mol

reactant: C=CN=C=C(C#N)OC#CC
product: CC#CO/C(C#N)=C1\CC=N1
barrier: 35.7 ± 0.8 kcal/mol

reactant: C=CN=C=C(C#N)OC#CC
product: C#C.CC#COC(C#N)C#N
barrier: 55.3 ± 0.8 kcal/mol

reactant: C=CN=C=C(C#N)OC#CC
product: CC#COC1=C=NCC2N=C12
barrier: 66.8 ± 0.8 kcal/mol

* * *

reactant: C=NC#C/C(F)=N\OC=O
product: C=N[C]C1C(=O)ON=C1F
barrier: 48.0 ± 0.7 kcal/mol

reactant: C=NC#C/C(F)=N\OC=O
product: C=NC1=C=C(F)N2OC2O1
barrier: 48.5 ± 0.7 kcal/mol

reactant: C=NC#C/C(F)=N\OC=O
product: C=C(C#N)/C(F)=N\OC=O
barrier: 55.4 ± 0.7 kcal/mol

reactant: C=NC#C/C(F)=N\OC=O
product: C=N/C(OC=O)=C1N=C/1F
barrier: 57.3 ± 0.7 kcal/mol

reactant: C=NC#C/C(F)=N\OC=O
product: O=CON1CN=C=C=C1F
barrier: 80.1 ± 0.7 kcal/mol